Easiest reactions found, calculated (gas phase, electronic energies; reactants and products apart; closed-shell steps only; from a machine-learned potential)

Reactant: CC1=NCN1O.NC1=NC1N
Product: CC1=NCN1O[C@@]1(N)N[C@@H]1N
Barrier: 147 ± 3 kJ/mol
Reaction energy: -86 ± 3 kJ/mol

Reactant: CC1=NCN1O.NC1=NC1N
Product: CC1(/N=C(\N)[C]N)NCN1O
Barrier: 160 ± 3 kJ/mol
Reaction energy: -56 ± 3 kJ/mol


Reactant: C/C=C(\C)[C@@H](CN)[C@H](C)CC
Product: CC[C@@]1(C)CC[C@@H](C)[C@@H]1CN
Barrier: 379 ± 3 kJ/mol
Reaction energy: -67 ± 3 kJ/mol

Reactant: C/C=C(\C)[C@@H](CN)[C@H](C)CC
Product: C/C=C(\C)CCN.C=CCC
Barrier: 433 ± 3 kJ/mol
Reaction energy: 97 ± 3 kJ/mol


Reactant: BCOC(=C)OC
Product: B=C.C=C(O)OC
Barrier: 349 ± 2 kJ/mol
Reaction energy: 102 ± 2 kJ/mol


Reactant: CC(Cl)/C=C1/NO1
Product: C[C@@H](Cl)[C@H]1NC1=O
Barrier: 58 ± 9 kJ/mol
Reaction energy: -186 ± 2 kJ/mol

Reactant: CC(Cl)/C=C1/NO1
Product: C[C@@H](Cl)[C@@H]1[C@H]2ON12
Barrier: 296 ± 2 kJ/mol
Reaction energy: 52 ± 2 kJ/mol

Reactant: CC(Cl)/C=C1/NO1
Product: C[C@@H](Cl)[C@H]1[C@@H]2ON12
Barrier: 299 ± 2 kJ/mol
Reaction energy: 56 ± 2 kJ/mol